Lowest calculated barriers found (electronic energies, gas phase; products apart, ions in contact; closed-shell steps only; from a machine-learned potential, ±0.02 eV)

# C=C1C=C(C)CCC1C
* CC1=CCC(C)C(C)=C1, reaction energy 0.01 eV; Ea = 3.02 eV  ([1,5] hydrogen shift)

* * *

# [O-]/C(F)=C\C(F)(F)F
* F.[O-]C#CC(F)(F)F, reaction energy 0.53 eV; Ea = 1.33 eV  (loss of hydrogen fluoride)
* F.[O-]C(F)=C=C(F)F, reaction energy 0.91 eV; Ea = 1.65 eV  (loss of hydrogen fluoride)
* [O-]/C(=C\F)C(F)(F)F, reaction energy 1.22 eV; Ea = 3.88 eV

* * *

# O=C(S)/C=C(\O)F
* O=C(F)/C=C(\O)S, reaction energy -0.18 eV; Ea = 0.09 eV  ([1,5] hydrogen shift)
* O=C=CC(=O)F.S, reaction energy 0.71 eV; Ea = 1.15 eV  (loss of hydrogen sulfide)
* OC(=S)/C=C(\O)F, reaction energy 0.05 eV; Ea = 1.35 eV  ([1,3] hydrogen shift)
* F.O=C=CC(=O)S, reaction energy 0.73 eV; Ea = 2.64 eV  (loss of hydrogen fluoride)